Isomers by computed energy, kJ/mol (electronic energies, gas phase; best shapes found)

isomer,energy
CC(=O)CC1CCC=C1NC(C)=O,0
CC(=O)CC1CCC/C1=N\C(C)=O,23 ± 4
CC(=O)CCCCC=C=NC(C)=O,155 ± 4

---

isomer,energy
BC1=CNCN1,0
[BH2-]=C1CNC=[NH+]1,39 ± 2
[BH2-]=C(C=N)[NH+]=C,44 ± 2
[BH2-]=C1C=NC[NH2+]1,48 ± 2

---

isomer,energy
CC1=C[C@H]2O[C@@]2(C=O)C=C1,0
Cc1ccc(/C=[O+]\[O-])cc1,195 ± 2
CC1=CC2OOC=C2C=C1,199 ± 2

---

isomer,energy
O=NOC1=CCCC1C(F)(F)F,0
O=[N+]([O-])C1=CCCC1C(F)(F)F,0
[O-]/[N+](O)=C1\C=CCC1C(F)(F)F,31 ± 4